Loss of carbon monoxide, calculated (electronic energies, gas phase; products apart; closed-shell steps only; machine-learned potential)

(reaction energy; kJ/mol)
C=C(F)C(C)C(=O)F>>C=C(F)C(C)F.[C-]#[O+]  70 ± 2
O=C1C(F)=C(Cl)CC1O>>O=CC/C(Cl)=C/F.[C-]#[O+]  71 ± 3
CCCCB(OCC)C(C)=O>>CCCCB(C)OCC.[C-]#[O+]  -11 ± 3
C=C(OC)C(=O)C=O>>C=C([C]O)OC.[C-]#[O+]  191 ± 1